Easiest reactions found, calculated (gas phase, no zero-point energy; products apart; machine-learned potential, ±3 kJ/mol)

reaction, barrier, reaction energy (kJ/mol)
C=COC(/C=C/Br)P(C)C>>CP(C)/C=C\C(Br)CC=O,132,-87
C=COC(/C=C/Br)P(C)C>>CP(C)/C=C/C(Br)CC=O,136,-88
C=COC(/C=C/Br)P(C)C>>CP(C)C1=CC(Br)CCO1,264,-127
C=COC(/C=C/P(C)C)CO>>CP(C)C(/C=C/CO)CC=O,151,-55
C=COC(/C=C/P(C)C)CO>>C=CO/C=C/CP(C)C.C=O,200,+86
C=COC(/C=C/P(C)C)CO>>C/C=[O+]\[C-](/C=C/P(C)C)CO,236,+162
C=COC(/C=C/P(C)C)CO>>C=CO[C@H]1CO[C@@H](P(C)C)C1,314,-30